Isomers, calculated energies in kcal/mol (electronic energies, gas phase; best shapes found; from a machine-learned potential)

isomer,energy
C=C=C([SiH3])C(F)F,0.0
FC(F)C#CC[SiH3],5.3 ± 0.5
FC(F)/C=C1\C[SiH2]1,7.1 ± 0.5
FC=C=C(F)C[SiH3],14.1 ± 0.5

---

isomer,energy
[SiH3]/C=C/C=S,0.0
[SiH3]/C=C1\CS1,6.9 ± 0.3
[SiH3]C#CCS,9.9 ± 0.3
C=C=C([SiH3])S,13.3 ± 0.4
[SiH2]=C=CCS,31.2 ± 0.4

---

isomer,energy
CCCC(C)=C=O,0.0
CCCC#COC,39.9 ± 0.3
C=[O+]/[C-]=C/CCC,83.1 ± 0.3

---

isomer,energy
O=[N+]([O-])CC#Cc1ccc(Cl)cc1,0.0
O=NOCC#Cc1ccc(Cl)cc1,1.2 ± 0.9
C=C=C(ON=O)c1ccc(Cl)cc1,1.3 ± 0.9
[O-]/[N+](O)=C\C#Cc1ccc(Cl)cc1,6.8 ± 0.9